Loss of methanol, calculated barrier (gas phase, electronic energies; closed-shell steps only; ±0.6 kcal/mol)

(barrier; kcal/mol)
- CCOC(C)(N)OC → C=C(N)OCC.CO: 55.7
- CO[C@](C)(O)[C@](N)(S)OC=S → CC(=O)C(N)(S)OC=S.CO: 49.5
- COC(C)(F)C(C)(C)C(=N)O → C=C(F)C(C)(C)C(=N)O.CO: 78.5
- COC(C)(C)SPN → C=C(C)SPN.CO: 68.8
- CCC(O)(OC)P1CC1 → C/C=C(\O)P1CC1.CO: 65.5
- CONCC(C)OC → CO.COC(C)C=N: 60.3
- COC(C)/N=C(/C)CCCCl → C/C=N/C(C)=C/CCCl.CO: 53.1
- CCCC(C)(CN)OC → C=C(CN)CCC.CO: 67.0
- COC(C)(N)NCN → C/C(N)=N\CN.CO: 40.0
- COC(O)(S)CCCCBr → CO.OC(=S)CCCCBr: 33.0
- CO[C@](C)(O)[C@](N)(S)OC=S → C=C(O)C(N)(S)OC=S.CO: 75.9
- C=C/C(C)=C(\O)COC → C=CC(=C)C(=C)O.CO: 77.1